Calculated reaction energies (gas phase, electronic energies; products apart; closed-shell steps only)

**CC(=O)C/C(=N/O)P(C)C**

| product | reaction energy (kcal/mol) | kind |
|---|---|---|
| CC(=O)C/C(=[NH+]/[O-])P(C)C | 9.9 ± 0.7 | [1,2] hydrogen shift |
| CC(=O)/C=C(\NO)P(C)C | 5.0 ± 0.7 | [1,3] hydrogen shift |
| C/C(O)=C\C(=N\O)P(C)C | 9.7 ± 0.7 | [1,3] hydrogen shift |
| C.C/P=C(\CC(C)=O)N=O | 36.7 ± 2.1 | loss of methane |
| CC(=O)CC(N=O)P(C)C | 16.7 ± 0.7 | [1,3] hydrogen shift |


**CC12CN3[BH-]1[NH+]32**

| product | reaction energy (kcal/mol) | kind |
|---|---|---|
| CC12BNN1C2 | -28.0 ± 0.4 |  |
| CC1=[NH+][BH-]=NC1 | -76.7 ± 0.5 |  |
| BN1CC(C)=N1 | -41.1 ± 0.5 |  |


**CCCO[C@@H]1C(=O)[C@H]1CC**

| product | reaction energy (kcal/mol) | kind |
|---|---|---|
| CC/C=C(\C=O)OCCC | -25.3 ± 0.4 |  |
| CCC1=CC1=O.CCCO | 12.0 ± 0.4 |  |
| CCCO/C=C(\C=O)CC | -29.4 ± 0.4 |  |
| C=CC.CC[C@@H]1C(=O)[C@H]1O | 16.3 ± 0.4 | loss of propene |